Calculated reactions, lowest barriers found (gas phase, electronic energies; relative to separate molecules; products apart, ions in contact; closed-shell steps only; from a machine-learned potential)

From C=NCN1CC1.S=C1CCNN1

| product | barrier (eV) | reaction energy (eV) | kind |
|---|---|---|---|
| SC1(C/N=C\N2CC2)CCNN1 | 1.66 ± 0.04 | -0.65 ± 0.04 | addition |

---

From COC(C=O)/C=C\S(C)=O

| product | barrier (eV) | reaction energy (eV) | kind |
|---|---|---|---|
| COC(/C=C\[S+](C)O)=C/[O-] | 1.33 ± 0.03 | +0.57 ± 0.03 | [1,5] hydrogen shift |
| CO[CH-]/C=C\[S+](C)OC=O | 1.94 ± 0.03 | +0.18 ± 0.03 | [1,5] shift of a group |
| COC(C=O)/C=[C-]\[S+](C)O | 2.06 ± 0.03 | +1.46 ± 0.03 | [1,3] hydrogen shift |
| C=O.CS(=O)C/C=C/C=O | 2.12 ± 0.03 | +0.18 ± 0.03 | loss of formaldehyde |
| [CH2-][S+](O)/C=C\C(C=O)OC | 2.22 ± 0.03 | +1.35 ± 0.03 | [1,3] hydrogen shift |
| COC1C[CH-][S+](C)OC1=O | 2.94 ± 0.03 | +0.16 ± 0.03 |  |

---

From C[C@@H]1C=C[SiH2][C@@H]1O

| product | barrier (eV) | reaction energy (eV) | kind |
|---|---|---|---|
| C[C@@H]1C=C[Si@H](O)C1 | 2.44 ± 0.02 | -2.14 ± 0.02 |  |
| C/C=C/C[SiH2]C=O | 2.81 ± 0.02 | +0.41 ± 0.02 |  |
| CC(C=O)CC=[SiH2] | 3.36 ± 0.09 | +1.20 ± 0.02 |  |

---

From CC/C(Cl)=C/N.NCC=C=CO

| product | barrier (eV) | reaction energy (eV) | kind |
|---|---|---|---|
| CC[C@@H](Cl)[C@H](N)[C@@H](O)C#CCN | 1.67 ± 0.04 | -0.90 ± 0.04 | addition |
| CC[C@@](Cl)(CN)[C@H](C#CO)CN | 1.82 ± 0.04 | -0.41 ± 0.04 | addition |
| CC/C(Cl)=C/N/C(=C/O)CCN | 2.11 ± 0.04 | -1.39 ± 0.04 | addition |

---

From COCOCS(C)=O.F

| product | barrier (eV) | reaction energy (eV) | kind |
|---|---|---|---|
| COCOCF.CSO | 1.67 ± 0.03 | 0.00 ± 0.03 |  |
| CF.COCOCSO | 3.01 ± 0.03 | +0.33 ± 0.03 |  |
| CF.CS(=O)COCO | 3.05 ± 0.03 | +0.02 ± 0.03 |  |
| CF.COCOC[SH]=O | 3.69 ± 0.03 | +1.01 ± 0.03 |  |

---

From C=[N+](C)[O-].COCOCCC#N

| product | barrier (eV) | reaction energy (eV) | kind |
|---|---|---|---|
| COCOCCC1=NCN(C)O1 | 0.77 ± 0.04 | -0.97 ± 0.04 | [3+2] cycloaddition |
| C=N[O-].C[O+](C)COCCC#N | 3.67 ± 0.04 | +2.46 ± 0.04 | substitution at carbon |
| C=N[O-].COC[O+](C)CCC#N | 3.90 ± 0.04 | +2.48 ± 0.04 | substitution at carbon |

---

From CC/C(C)=C(/O)N(C)N

| product | barrier (eV) | reaction energy (eV) | kind |
|---|---|---|---|
| CCC(C)/C(O)=[N+](\C)[NH-] | 3.07 ± 0.03 | +0.14 ± 0.03 | [1,4] hydrogen shift |
| CCC(C)=C=O.CNN | 3.47 ± 0.03 | +0.76 ± 0.03 |  |

---

From O=CC(/C=C/c1cccs1)B(O)O

| product | barrier (eV) | reaction energy (eV) | kind |
|---|---|---|---|
| O=C[C@@H]1C[C@H](c2cccs2)OB1O | 3.05 ± 0.04 | -0.10 ± 0.04 |  |